Reactions found by calculation (gas phase, no zero-point energy; relative to separate molecules; closed-shell steps only; from a machine-learned potential, ±4 kJ/mol)

reactant: C=C(CN)[N:2]=[CH2:1].CCONC[PH2:3]
product: C=C(CN)[N:2]([CH3:1])[PH:3]CNOCC
bonds: broken P3-H4; formed C1-H4, N2-P3
barrier: 223 kJ/mol
reaction energy: -95 kJ/mol